Calculated relative energies of isomers, kcal/mol (gas phase, electronic energies; best shapes found; from a machine-learned potential)

CC1(CS)COC=NC1=O < CC12COCN(SC1)C2=O < CC12COCN=C1OSC2
0.0, 12.5 ± 0.7, 21.2 ± 0.7

CCC1(C)C=C(C)C1=S < CC/C(C)=C/C(C)=C=S < CC/C(C)=C\C(C)=C=S < CC1=C(S)[C@]2(C)[C@@H](C)[C@H]12
0.0, 3.0 ± 0.6, 3.8 ± 0.6, 22.6 ± 0.6

CCC1=NNC=C(Cl)C1 < CC[C@]12C[C@@]1(Cl)CN=N2 < C/C=C1\CC(Cl)=CNN1 < CCC1=C[C@H](Cl)[C@H]2NN12 < CCC1=CC(Cl)=C[NH2+][N-]1
0.0, 17.1 ± 0.6, 17.9 ± 0.6, 22.1 ± 0.6, 32.2 ± 0.6

C=C(C)c1ccc(C(C)C)s1 < C=CCc1ccc(C(C)C)s1 < CC(C)c1ccc(C2CC2)s1 < C=C/C=C1\CC=C(C(C)C)S1 < CC(C)=C/C=C\C(=S)C1CC1 < CC(C)C12C=CC(=CCC1)S2 < CC(C)C(=S)C=C=CC1CC1 < CC(C)=C=C/C=C(\S)C1CC1
0.0, 5.8 ± 0.8, 11.1 ± 0.8, 17.9 ± 0.8, 38.9 ± 0.8, 52.0 ± 0.8, 54.6 ± 0.8, 55.7 ± 0.8

CC(=O)C(C)CC=N < C=C1O[C@H](N)C[C@H]1C < CC(=O)C(C)/C=C/N < C/C(O)=C(C)\C=C\N
0.0, 2.0 ± 0.6, 3.5 ± 0.6, 11.3 ± 0.6

S[C@H]1CC[C@H](Cl)O1 < S[C@H]1C[C@H](Cl)CO1 < O=CCCC(S)Cl < OC(Cl)CCC=S < OC(S)C/C=C\Cl
0.0, 4.7 ± 0.5, 4.9 ± 0.5, 9.8 ± 0.5, 13.2 ± 0.5

Sc1ccc(-c2ccccc2)s1 < C1=C(c2ccccc2)S[C@H]2S[C@@H]12 < [S-]c1ccc(-c2ccccc2)[sH+]1
0.0, 15.1 ± 0.8, 45.8 ± 0.8

CC#Cc1ccc(CCO)s1 < CC#CC1C=C/C(=C\CO)S1 < CC1=C=C=CC=C(CCO)S1
0.0, 21.1 ± 0.8, 54.8 ± 0.8

O=C(O)c1ccc(OC(F)(F)F)s1 < O=C(O)C=C=CC(=S)OC(F)(F)F < O=C1OC12CC=C(OC(F)(F)F)S2
0.0, 38.7 ± 0.9, 46.3 ± 0.9

NOC(=O)/N=[NH+]/S[S-] < N=[N+](S[S-])C(=O)ON < NOC(=O)N([S-])[NH+]=S < NOC(=O)N1NSS1
0.0, 1.4 ± 2.1, 15.0 ± 0.6, 19.7 ± 0.6